Calculated start, saddle point and product (gas phase, no zero-point energy; ±0.5 kcal/mol)

C1=CNOCOC=1 → N=C/C=C/OC=O

Start (Å)
C -0.32 -0.36 1.42
C -0.13 -1.41 0.64
N 0.60 -1.31 -0.57
O 0.91 0.05 -0.88
C -0.29 0.79 -1.01
O -0.51 1.62 0.13
C -0.22 0.97 1.29
H -0.62 -2.37 0.76
H 1.49 -1.78 -0.61
H -0.17 1.48 -1.84
H -1.12 0.11 -1.17
H 0.08 1.64 2.08

Saddle point (Å), 23 kcal/mol above the start
C -0.49 -0.38 1.12
C -0.17 -1.58 0.51
N 0.93 -1.70 -0.21
O 0.76 0.17 -1.50
C -0.30 0.81 -1.07
O -0.07 1.68 0.11
C -0.07 0.89 1.19
H -0.90 -2.37 0.45
H 1.60 -0.97 0.03
H -0.78 1.43 -1.83
H -1.06 0.08 -0.66
H 0.22 1.38 2.11

Product (Å), -80 kcal/mol from the start
C -0.86 -0.69 0.45
C -0.32 -1.84 1.19
N 0.78 -2.44 0.99
O 1.44 2.21 -1.11
C 0.25 2.23 -1.24
O -0.61 1.30 -0.76
C -0.06 0.24 -0.08
H -0.95 -2.23 1.99
H 1.27 -2.03 0.19
H -0.32 3.00 -1.76
H -1.93 -0.57 0.38
H 1.01 0.25 0.00

Changing bonds at start, saddle and product (Å; atoms numbered as listed): N3–O4 1.43, 2.28, 5.15; C5–H11 1.09, 1.13, 3.90; C1–H11 2.75, 1.93, 1.08